Partners for C=CCS: lowest calculated barriers found (electronic energies, gas phase; relative to separate molecules; closed-shell steps only; ±0.4 kcal/mol)

| partner | products | barrier (kcal/mol) | reaction energy (kcal/mol) |
|---|---|---|---|
| nitric acid | ON1OCC(CS)O1 | 28.3 | -10.3 |
| formic acid | CC(CS)OC=O | 32.3 | -18.2 |
| hydrogen chloride | CC(Cl)CS | 34.8 | -21.4 |
| hydroxylamine | CC(CS)ON | 47.3 | -20.2 |
| methylamine | CNCCCS | 48.3 | -17.9 |
| silane | [SiH3]CCCS | 51.1 | -30.4 |